Loss of formaldehyde, calculated (gas phase, no zero-point energy; products apart, ions in contact; closed-shell steps only; ±0.03 eV)

(barrier, reaction energy; eV)
C=C(COC)B1CN1 → C=C(C)B1CN1.C=O: 2.02, 0.33
COC[O+]=S(C)(=O)C1=CCC1 → C=O.C[O+]=S(C)(=O)C1=CCC1: 2.52, 0.38
COC1OSC/C1=C\CO → C=O.OCCC1=COSC1: 2.20, 0.52
C=CC(CO)(/N=C(\Cl)Br)NC → C/C=C(/N=C(\Cl)Br)NC.C=O: 2.07, 0.70
CCC(=C=C(N)C=S)OC → C=O.CCC#CC(N)C=S: 2.67, 1.14
COC1(C)C=CCN1C → C=O.CC1=CCCN1C: 1.86, 0.47